Computed reactions and their energies (gas phase, electronic energies; products apart; closed-shell steps only)

From C1=CN2CC=C(C1)C2
* C=C[C@@]12CN=C[C@@H]1C2, ΔE = -114 ± 2 kJ/mol
* C1=C[C@@]23C[C@@H]2CN1C3, ΔE = 58 ± 2 kJ/mol
* C1=CN2C[C@@]3(C1)C[C@@H]23, ΔE = 116 ± 2 kJ/mol
* C1=C2[CH-][N+](=CCC2)C1, ΔE = 278 ± 9 kJ/mol
From C[SiH2]C1(O)CCS1
* C[SiH2]C(=O)CCS, ΔE = -15 ± 2 kJ/mol
* C/[SiH]=C(\O)CCS, ΔE = 104 ± 2 kJ/mol
* C=C.C[SiH2]C(O)=S, ΔE = 62 ± 2 kJ/mol
From C#CC(C)(CCC)C(=C)CN
* C#C/C(C)=C(/C)CN.C=CC, ΔE = 76 ± 3 kJ/mol
* C=C(CN)C1(C)CCCC1=C, ΔE = -124 ± 3 kJ/mol
* C=C1CNC=CC1(C)CCC, ΔE = -133 ± 3 kJ/mol
From C[C@@H](Cl)C[C@H](F)NO
* CC(Cl)C/C=N/O.F, ΔE = 22 ± 2 kJ/mol
* CC(Cl)C/C=N\O.F, ΔE = 22 ± 2 kJ/mol
* CC(Cl)CC(=N)F.O, ΔE = -124 ± 2 kJ/mol
From C/C=C\[C@@H]([SiH3])[C@H](N)NC
* C/N=C\N.CC/C=C/[SiH3], ΔE = 46 ± 3 kJ/mol
* C/C=C\C([SiH3])C=N.CN, ΔE = 77 ± 3 kJ/mol
* C/C=C\C([SiH3])/C=N/C.N, ΔE = 45 ± 3 kJ/mol
* CN[C@H]1N[C@@H](C)C[C@H]1[SiH3], ΔE = -48 ± 3 kJ/mol
From CP(C(N)ON)C(C)(N)N
* CP(C=N)C(C)(N)N.NO, ΔE = 71 ± 3 kJ/mol
* CC(=N)P(C)C(N)ON.N, ΔE = 48 ± 3 kJ/mol
* C.CP(C(=N)N)C(N)ON, ΔE = 31 ± 3 kJ/mol
* C=PC(N)ON.CC(N)N, ΔE = 136 ± 3 kJ/mol